Computed activation energies (electronic energies, gas phase; closed-shell steps only)

Reactant: CC(=O)ON1C=CNC=C1
Product: CC(=O)ON1[C@@H]2C=NC[C@@H]21
Barrier: 70.0 ± 0.7 kcal/mol


Reactant: C1=CN(C2CCC2)C=CN1
Product: C1=CCC1.C1=CNCC=N1
Barrier: 59.6 ± 0.7 kcal/mol

Reactant: C1=CN(C2CCC2)C=CN1
Product: C1=NCC=[N+](C2CCC2)[CH-]1
Barrier: 74.9 ± 2.1 kcal/mol

Reactant: C1=CN(C2CCC2)C=CN1
Product: C=CC(C)N1C=CNC=C1
Barrier: 79.9 ± 2.1 kcal/mol


Reactant: NCN1C=CNC=C1
Product: C1=CNC=C[N-]1.C=[NH2+]
Barrier: 48.1 ± 2.2 kcal/mol

Reactant: NCN1C=CNC=C1
Product: C1=CNCC=N1.C=N
Barrier: 53.8 ± 0.6 kcal/mol

Reactant: NCN1C=CNC=C1
Product: NCN1C=CN[C]C1
Barrier: 62.4 ± 0.6 kcal/mol

Reactant: NCN1C=CNC=C1
Product: NC[N+]1=CCN=C[CH-]1
Barrier: 75.7 ± 2.1 kcal/mol

Reactant: NCN1C=CNC=C1
Product: NCN1[C@@H]2C=NC[C@@H]21
Barrier: 75.9 ± 0.6 kcal/mol

Reactant: NCN1C=CNC=C1
Product: C#C.N=C/C=N/CN
Barrier: 80.1 ± 0.6 kcal/mol